Computed reactant, transition state and product (gas phase, electronic energies; ±2 kJ/mol)

CC(=O)[C@H]1C=C[C@H](C=O)C=C1 → CC(=O)[C@H]1[C@H]2C=C(C=O)C[C@H]21

Reactant (Å):
C 1.14 0.87 -0.15
C 1.12 0.96 1.17
C 0.05 0.36 2.02
C -1.05 -0.27 1.22
C -1.05 -0.34 -0.11
C 0.08 0.17 -0.96
C -0.55 1.36 2.99
O -0.18 2.50 3.13
C 0.67 -1.00 -1.76
C -0.13 -1.46 -2.94
O 1.73 -1.50 -1.46
H 1.96 1.31 -0.71
H 1.90 1.50 1.69
H 0.48 -0.42 2.67
H -1.90 -0.67 1.77
H -1.89 -0.79 -0.62
H -0.34 0.86 -1.70
H -1.39 0.96 3.61
H 0.24 -2.43 -3.29
H -0.02 -0.73 -3.75
H -1.19 -1.52 -2.71

Transition state (Å), 206 kJ/mol above it:
C 0.74 1.42 -0.57
C 0.87 1.37 0.82
C -0.14 0.65 1.60
C -1.31 0.25 0.89
C -1.36 0.27 -0.46
C -0.06 0.35 -1.24
C -0.00 0.54 3.04
O 1.00 0.84 3.67
C 0.58 -1.04 -1.16
C 0.01 -2.08 -2.09
O 1.44 -1.30 -0.36
H 1.24 2.18 -1.14
H 1.51 2.06 1.36
H 1.20 0.23 1.02
H -2.19 0.02 1.47
H -2.29 0.15 -1.00
H -0.24 0.60 -2.28
H -0.91 0.17 3.55
H 0.42 -3.05 -1.85
H 0.26 -1.82 -3.12
H -1.08 -2.10 -2.01

Product (Å), at 16 kJ/mol:
C 0.29 1.41 -0.60
C 0.97 1.33 0.76
C -0.07 0.67 1.62
C -1.22 0.45 0.96
C -1.12 0.89 -0.45
C -0.10 0.15 -1.33
C 0.15 0.28 3.01
O 1.19 0.47 3.61
C 0.38 -1.22 -0.99
C -0.00 -2.29 -1.99
O 1.01 -1.48 0.01
H 0.49 2.26 -1.23
H 1.20 2.33 1.13
H 1.89 0.75 0.76
H -2.10 -0.01 1.39
H -1.97 1.32 -0.96
H -0.30 0.29 -2.38
H -0.71 -0.21 3.51
H 0.37 -3.26 -1.64
H 0.42 -2.06 -2.96
H -1.08 -2.33 -2.10

Bond lengths, start to saddle to product (Å; atoms in order): C3–H14 1.10, 1.53, 2.15; C1–C5 2.50, 2.40, 1.51; C2–H14 2.13, 1.21, 1.09


CC(OCO)SCN → C=O.CC=O.NCS

Reactant (Å):
C 1.34 -1.24 -1.25
C 0.19 -0.35 -0.86
O -0.13 0.42 -1.99
C -1.14 1.39 -1.80
O -2.29 0.88 -1.19
S 0.59 0.73 0.59
C 0.34 -0.52 1.91
N 0.25 0.06 3.23
H 2.19 -0.64 -1.56
H 1.64 -1.86 -0.41
H 1.04 -1.88 -2.07
H -0.67 -0.94 -0.55
H -0.75 2.23 -1.23
H -1.42 1.70 -2.80
H -2.16 0.97 -0.24
H 1.18 -1.22 1.90
H -0.57 -1.07 1.68
H -0.50 0.74 3.27
H 1.10 0.53 3.48

Transition state (Å), 167 kJ/mol above it:
C 1.58 -1.20 -1.41
C 0.33 -0.39 -1.29
O 0.10 0.50 -2.15
C -1.32 1.48 -1.68
O -1.81 1.04 -0.59
S 0.62 0.81 0.81
C 0.06 -0.54 1.93
N -0.37 -0.14 3.25
H 2.42 -0.55 -1.63
H 1.77 -1.75 -0.49
H 1.44 -1.90 -2.23
H -0.53 -0.82 -0.77
H -0.71 2.39 -1.66
H -1.90 1.34 -2.60
H -0.77 1.10 0.25
H 0.89 -1.23 2.02
H -0.76 -1.06 1.43
H -1.15 0.50 3.18
H 0.37 0.35 3.72

Product (Å), at 67 kJ/mol:
C 1.71 -1.09 -2.14
C 0.46 -0.35 -1.81
O 0.07 0.64 -2.39
C -1.94 1.46 -0.93
O -1.86 0.77 0.06
S 1.43 0.55 1.52
C 0.20 -0.64 2.21
N -0.89 -0.08 2.95
H 2.21 -0.64 -2.99
H 2.36 -1.09 -1.27
H 1.46 -2.13 -2.36
H -0.13 -0.75 -0.96
H -1.41 2.41 -1.02
H -2.57 1.17 -1.78
H 0.55 1.21 0.77
H 0.80 -1.29 2.85
H -0.19 -1.23 1.39
H -1.47 0.47 2.33
H -0.55 0.54 3.68

Changing bonds at start, saddle and product (Å; atoms numbered as listed): C2–S6 1.84, 2.44, 3.58; O3–C4 1.41, 1.79, 2.62; O5–H15 0.96, 1.34, 2.55; S6–H15 2.88, 1.53, 1.34


C=C(/C=C(\F)CN)OC → C=C=CC(F)CN.C=O (loss of formaldehyde)

Reactant (Å):
C -1.66 1.97 0.14
C -0.41 1.59 -0.15
C 0.29 0.44 0.43
C -0.24 -0.73 0.79
F -1.56 -0.97 0.62
C 0.46 -1.89 1.40
N 0.36 -3.05 0.52
O 0.35 2.38 -0.98
C 0.88 1.68 -2.10
H -2.25 1.43 0.86
H -2.07 2.85 -0.32
H 1.36 0.54 0.56
H 1.50 -1.63 1.53
H 0.02 -2.06 2.39
H -0.61 -3.30 0.38
H 0.80 -3.85 0.96
H 1.46 2.41 -2.67
H 0.07 1.29 -2.72
H 1.53 0.86 -1.80

Transition state (Å), 256 kJ/mol above it:
C -1.60 2.60 0.82
C -0.67 1.69 0.63
C 0.02 0.60 1.12
C 0.01 -0.56 0.30
F -1.25 -0.96 -0.13
C 0.83 -1.77 0.64
N 0.98 -2.61 -0.54
O 0.07 2.01 -0.94
C 0.21 0.99 -1.72
H -2.21 2.55 1.71
H -1.75 3.39 0.11
H 0.90 0.77 1.72
H 1.81 -1.43 0.96
H 0.35 -2.27 1.49
H 0.07 -2.96 -0.82
H 1.54 -3.42 -0.32
H 1.17 0.87 -2.21
H -0.67 0.57 -2.20
H 0.45 -0.12 -0.79

Product (Å), at 85 kJ/mol:
C -1.46 2.07 1.18
C -0.40 1.31 1.05
C 0.67 0.57 0.89
C 0.75 -0.62 -0.01
F -0.38 -0.67 -0.83
C 0.81 -1.92 0.76
N 1.00 -3.03 -0.17
O -0.71 3.20 -1.97
C -0.73 2.01 -2.16
H -2.20 1.85 1.93
H -1.60 2.92 0.53
H 1.57 0.81 1.45
H 1.66 -1.88 1.44
H -0.10 -1.99 1.36
H 0.19 -3.12 -0.76
H 1.10 -3.90 0.33
H 0.14 1.46 -2.55
H -1.63 1.41 -1.94
H 1.61 -0.55 -0.67

Changing bonds at start, saddle and product (Å; atoms numbered as listed): C2–O8 1.38, 1.76, 3.58; C9–H19 1.09, 1.47, 3.78; C4–H19 3.51, 1.25, 1.09